Computed reactions, easiest found (electronic energies, gas phase; reactants and products apart)

reactant: C#CC(C)C=N.NC1=C(Br)CN1
product: C=C([C@@H](C)C=N)[C@@]1(Br)CNC1=N
reaction energy: -53.1 ± 0.8 kcal/mol
barrier: 31.9 ± 0.8 kcal/mol

reactant: C#CC(C)C=N.NC1=C(Br)CN1
product: CC(=C=C[C@@]1(Br)CN[C@@H]1N)C=N
reaction energy: -33.1 ± 0.8 kcal/mol
barrier: 32.8 ± 0.8 kcal/mol

---

reactant: N#CC1(F)C=CC1
product: C=C/C=C(/F)C#N
reaction energy: -10.7 ± 0.5 kcal/mol
barrier: 31.6 ± 0.5 kcal/mol

reactant: N#CC1(F)C=CC1
product: N#CC1=CC(F)C1
reaction energy: -4.9 ± 0.5 kcal/mol
barrier: 63.5 ± 0.6 kcal/mol

reactant: N#CC1(F)C=CC1
product: F.N#CC1=CC=C1
reaction energy: +42.4 ± 0.5 kcal/mol
barrier: 82.5 ± 0.5 kcal/mol

reactant: N#CC1(F)C=CC1
product: C#N.FC1=CC=C1
reaction energy: +62.3 ± 0.5 kcal/mol
barrier: 93.2 ± 0.5 kcal/mol

---

reactant: C=C1CPC1=S.N=C(S)/C=C\N
product: N=C(S)/C=C\NCC1=C(S)PC1
reaction energy: -8.0 ± 0.9 kcal/mol
barrier: 24.4 ± 0.8 kcal/mol

reactant: C=C1CPC1=S.N=C(S)/C=C\N
product: N=C(S)[C@@H]1SC2=C(CP2)C[C@@H]1N
reaction energy: -29.6 ± 0.8 kcal/mol
barrier: 25.9 ± 0.9 kcal/mol

---

reactant: CC(F)(Br)OCBr
product: Br.C=C(F)OCBr
reaction energy: +26.8 ± 0.5 kcal/mol
barrier: 39.6 ± 0.5 kcal/mol

reactant: CC(F)(Br)OCBr
product: C=C(Br)OCBr.F
reaction energy: +25.5 ± 0.5 kcal/mol
barrier: 62.4 ± 0.5 kcal/mol

reactant: CC(F)(Br)OCBr
product: BrCBr.CC(=O)F
reaction energy: -3.3 ± 0.5 kcal/mol
barrier: 62.8 ± 2.1 kcal/mol

reactant: CC(F)(Br)OCBr
product: FC(CBr)OCBr
reaction energy: +1.6 ± 0.5 kcal/mol
barrier: 74.1 ± 0.5 kcal/mol

reactant: CC(F)(Br)OCBr
product: CC(=O)Br.FCBr
reaction energy: +5.0 ± 0.5 kcal/mol
barrier: 74.8 ± 0.5 kcal/mol

reactant: CC(F)(Br)OCBr
product: C=C(F)Br.OCBr
reaction energy: +27.9 ± 0.5 kcal/mol
barrier: 76.4 ± 0.5 kcal/mol